Lowest calculated barriers found (electronic energies, gas phase; products apart; closed-shell steps only)

# C#CC1(C)C(=O)ON=C1C
→ C#CC1(C)N=C1C.O=C=O: barrier 51 ± 2 kcal/mol   ΔE = -7 ± 1 kcal/mol  (loss of carbon dioxide)
→ C#CC1(C)OC1=O.CC#N: barrier 58 ± 1 kcal/mol   ΔE = 13 ± 1 kcal/mol
→ C#C/C(C(C)=O)=C(\C)N=O: barrier 66 ± 1 kcal/mol   ΔE = 37 ± 2 kcal/mol
→ C#CC1(C)C(=C)NOC1=O: barrier 77 ± 1 kcal/mol   ΔE = 18 ± 1 kcal/mol  ([1,3] hydrogen shift)


# BCC(=N)OCC
→ BNC(=C)OCC: barrier 9 ± 1 kcal/mol   ΔE = -21 ± 1 kcal/mol  ([1,3] shift of a group)
→ CCOC1CBN1: barrier 40 ± 1 kcal/mol   ΔE = -21 ± 1 kcal/mol
→ BCC(N)=O.C=C: barrier 50 ± 1 kcal/mol   ΔE = 7 ± 1 kcal/mol  (loss of ethylene)
→ BC=C=N.CCO: barrier 57 ± 1 kcal/mol   ΔE = 24 ± 1 kcal/mol  (loss of ethanol)
→ BCC(=N)O.C=C: barrier 71 ± 1 kcal/mol   ΔE = 18 ± 1 kcal/mol  (loss of ethylene)